Calculated reaction energies (gas phase, electronic energies; relative to separate molecules; products apart, ions in contact; closed-shell steps only; from a machine-learned potential, ±3 kJ/mol)

Reactions of C=CC(F)N=O.CC#CC(=O)F
* C=C=C(C(=O)F)[C@H](C)[C@@H](F)N=O, ΔE -126 kJ/mol


Reactions of COCC1(ON)CCO1
* C=C(COC)ON.C=O, ΔE 79 kJ/mol
* C=C.COCC(=O)ON, ΔE -18 kJ/mol
* COCC(=O)CCON, ΔE -59 kJ/mol
* CO/C=C1\CCO1.NO, ΔE 112 kJ/mol


Reactions of N=C=C=C(O)COCO
* NC#CC(=O)COCO, ΔE -43 kJ/mol
* N#CC#CCOCO.O, ΔE -18 kJ/mol
* C=O.N=C=C=C(O)CO, ΔE 61 kJ/mol
* C=C(O)C=C=N.O=CO, ΔE -104 kJ/mol
* N#C/C=C(/O)COCO, ΔE -172 kJ/mol


Reactions of BrC1=CCCN1.CC(C)(N)NBr
* CC(C)(NBr)NC1(Br)CCCN1, ΔE -91 kJ/mol
* CC(C)(NBr)[NH2+]C1[C]NCC1.[Br-], ΔE 89 kJ/mol